Hydrogen shift, calculated (gas phase, electronic energies; closed-shell steps only)

(barrier, reaction energy; kJ/mol)
BrC#CCC1=CC=CCS1 | BrC#CCC1=[S+][CH-]C=CC1 | 225 ± 3 | 116 ± 3
CC1=CCNN1C(F)(Cl)CCl | CC1=[N+](C(F)(Cl)CCl)[N-]CC1 | 242 ± 3 | 94 ± 3
FC1=C(Cl)NCO1 | FC1OC=[NH+][C-]1Cl | 263 ± 2 | 75 ± 2
O=C(F)B1CCCN1 | O=C(F)[BH-]1CCC=[NH+]1 | 268 ± 2 | 84 ± 2
N=CC(N)C1=NCNO1 | N=CC(N)C1=[NH+]C[N-]O1 | 302 ± 3 | 153 ± 3
COC1=CCCN1C | COC1=C[CH-]C[NH+]1C | 309 ± 2 | 220 ± 2
C[C@]1(Cl)O[C@@H](F)CC1=S | C[C@]1(Cl)[OH+][C@@H](F)C=C1[S-] | 313 ± 3 | 223 ± 3
C[C@H]1[C@@H](N)CNC1(C)C | CC1[C-](N)C[NH2+]C1(C)C | 321 ± 3 | 285 ± 3
CCC1(C)CCO1 | CCC1(C)[CH-]C[OH+]1 | 384 ± 1 | 366 ± 1
C=N[C@H](C)[C@@]1(CF)CCO1 | C=N[C@H](C)[C@@]1(CF)[CH-]C[OH+]1 | 394 ± 3 | 364 ± 3